Loss of methanol, calculated reaction energy (gas phase, electronic energies; products apart; closed-shell steps only; machine-learned potential, ±3 kJ/mol)

(reaction energy; kJ/mol)
CC/C(=C(\O)OC)C(O)O | CCC(=C=O)C(O)O.CO | 58
COC(C=C(C)C)NS | CC(C)=C/C=N/S.CO | 33
C=NP/C(=C\C)OC | C=NP=C=CC.CO | 102
COC(C)(CO)CCF | C/C(=C\CF)CO.CO | 82
C=C(C)C(=C)C(O)OC | C=C(C)C(=C)C=O.CO | 46
CO[C@]1(S)N[C@@]1(C)[C@H](C)Cl | CO.C[C@H](Cl)[C@]1(C)NC1=S | 77
CNC(O)C(O)(O)OC | CNC(O)=C(O)O.CO | 137
COC(C=N)OCCl | CO.N=C=COCCl | 160
CNC(O)C(O)(O)OC | CNC(O)C(=O)O.CO | 28
CON[C@H](NN)[C@@H](O)S | CO.N=C(NN)C(O)S | -131